Easiest computed reactions found for C1=C(c2ccco2)CC1, by partner (gas phase, no zero-point energy; relative to separate molecules; ±0.9 kcal/mol)

- methylborane → CB[C@@H]1CC[C@H]1c1ccco1 (barrier -5.1 kcal/mol, reaction energy -34.4 kcal/mol)
- ozone → c1coc([C@@]23CC[C@@H]2OOO3)c1 (barrier -0.6 kcal/mol, reaction energy -61.8 kcal/mol)
- pyrrole → C1=C[C@H]2N[C@@H]1[C@@H]1CC[C@]21c1ccco1 (barrier 25.0 kcal/mol, reaction energy -8.9 kcal/mol)
- hydrogen cyanide → C1=C[C@@H]2N=C[C@@H]3CCC3=C2O1 (barrier 28.5 kcal/mol, reaction energy -5.0 kcal/mol)
- phenol → OC1=C[C@@H]2C=C[C@H]1[C@]1(c3ccco3)CC[C@H]21 (barrier 33.0 kcal/mol, reaction energy -1.0 kcal/mol)
- imidazole → C1=C[C@@H]2C(=C3CC[C@@H]3[C@@H]3N=CN[C@@H]32)O1 (barrier 33.8 kcal/mol, reaction energy -5.8 kcal/mol)